Lowest calculated barriers found (gas phase, electronic energies; reactants and products apart; closed-shell steps only)

Start: CC(=N)[C@]1(C)ONO[C@@H]1CO
* C[C@@]1(N)OC[C@H]2ONO[C@]21C, barrier 45.5 ± 0.8 kcal/mol, ΔE -9.9 ± 0.8 kcal/mol


Start: CN[C@]12CC[C@H]1O2
* CNC1(C=O)CC1, barrier 21.3 ± 0.5 kcal/mol, ΔE -20.2 ± 0.5 kcal/mol
* CNC1=CCC1O, barrier 43.9 ± 0.5 kcal/mol, ΔE -13.1 ± 0.5 kcal/mol
* C/N=C1/CCC1O, barrier 57.6 ± 0.5 kcal/mol, ΔE -16.4 ± 0.5 kcal/mol
* CNC1(O)C=CC1, barrier 66.3 ± 0.5 kcal/mol, ΔE -9.9 ± 0.5 kcal/mol
* CCC1O/C1=N/C, barrier 89.6 ± 0.5 kcal/mol, ΔE -8.7 ± 0.5 kcal/mol


Start: C=C(C)/C=C(\CO)C(N)O
* C=C(C)/C=C(/C=O)CO.N, barrier 45.1 ± 0.7 kcal/mol, ΔE 6.6 ± 0.7 kcal/mol  (loss of ammonia)
* C=C(C)/C=C(/C=N)CO.O, barrier 54.9 ± 0.7 kcal/mol, ΔE 11.8 ± 0.7 kcal/mol  (loss of water)
* C=C(/C=C(/C)CO)C(N)O, barrier 56.3 ± 0.7 kcal/mol, ΔE -0.3 ± 0.7 kcal/mol  ([1,5] shift of a group)
* CC(C)=C[C@]1([C@@H](N)O)CO1, barrier 58.1 ± 0.7 kcal/mol, ΔE 6.8 ± 0.7 kcal/mol
* C=C(C)/C=C\CO.NC=O, barrier 77.8 ± 0.7 kcal/mol, ΔE 2.0 ± 0.7 kcal/mol


Start: N[C@H]1CN[C@H]1O
* NCC(N)C=O, barrier 36.8 ± 0.4 kcal/mol, ΔE -12.7 ± 0.4 kcal/mol
* [NH3+][CH-]CNC=O, barrier 52.0 ± 0.4 kcal/mol, ΔE 28.5 ± 0.4 kcal/mol
* CNC(O)C=N, barrier 89.6 ± 0.4 kcal/mol, ΔE -6.3 ± 0.4 kcal/mol


Start: NC#CC#CO
* [NH2+]=C=C=C=C[O-], barrier 56.2 ± 0.4 kcal/mol, ΔE -0.1 ± 0.4 kcal/mol  ([1,2] hydrogen shift)
* N=CC#C[C]O, barrier 72.1 ± 0.4 kcal/mol, ΔE 18.9 ± 0.4 kcal/mol  ([1,2] hydrogen shift)


Start: CC[C@]1(S)C[C@H](C)O1
* CCC(=S)CC(C)O, barrier 33.0 ± 0.6 kcal/mol, ΔE -8.7 ± 0.6 kcal/mol
* C/C=C1/CC(C)O1.S, barrier 52.4 ± 0.6 kcal/mol, ΔE 19.8 ± 0.6 kcal/mol  (loss of hydrogen sulfide)
* C=C(S)CC.CC=O, barrier 53.5 ± 0.6 kcal/mol, ΔE 10.0 ± 0.6 kcal/mol  (retro-[2+2] cycloaddition)
* CCC1=CC(C)O1.S, barrier 56.3 ± 0.6 kcal/mol, ΔE 25.5 ± 0.6 kcal/mol  (loss of hydrogen sulfide)
* C=CCC(O)(S)CC, barrier 62.5 ± 0.6 kcal/mol, ΔE -4.5 ± 0.6 kcal/mol
* CCC(=S)OC(C)C, barrier 70.7 ± 0.6 kcal/mol, ΔE -15.8 ± 0.6 kcal/mol
* CC.CC1CC(=S)O1, barrier 86.1 ± 2.1 kcal/mol, ΔE 8.8 ± 0.6 kcal/mol  (loss of ethane)


Start: C/C(O)=C(/C)OP
* C=C(O)C(C)OP, barrier 49.7 ± 2.1 kcal/mol, ΔE -0.1 ± 0.5 kcal/mol
* CC(=O)C(C)(O)P, barrier 50.0 ± 0.7 kcal/mol, ΔE -8.4 ± 0.5 kcal/mol  ([1,3] shift of a group)
* CC(=O)C(C)OP, barrier 59.5 ± 0.5 kcal/mol, ΔE -11.2 ± 0.5 kcal/mol  ([1,3] hydrogen shift)
* C=C=C(C)O.OP, barrier 80.7 ± 0.5 kcal/mol, ΔE 30.4 ± 0.5 kcal/mol
* C=C=C(C)OP.O, barrier 83.7 ± 0.5 kcal/mol, ΔE 27.8 ± 0.5 kcal/mol  (loss of water)
* C.CC(=C=O)OP, barrier 93.5 ± 0.5 kcal/mol, ΔE 24.9 ± 0.5 kcal/mol  (loss of methane)


Start: C=CN1N=NNC1=O.CN1C=NO1
* C=Cn1nnn(C2NON2C)c1=O, barrier 32.5 ± 0.9 kcal/mol, ΔE -7.2 ± 0.9 kcal/mol  (addition)


Start: C=C1NC1(N)S.Fn1sccc1=S
* F.NC1(S)N/C1=C/Sc1ccsn1, barrier 8.9 ± 0.9 kcal/mol, ΔE -77.0 ± 0.9 kcal/mol
* N=C(S)C(=N)CS/C=C\C(=S)NF, barrier 12.3 ± 0.9 kcal/mol, ΔE -49.7 ± 0.9 kcal/mol


Start: CC1(O)NCCNO1
* CC(=O)NCCNO, barrier 37.9 ± 0.6 kcal/mol, ΔE -8.3 ± 0.6 kcal/mol
* C/C(O)=N\CC[NH2+][O-], barrier 42.9 ± 0.6 kcal/mol, ΔE 20.6 ± 0.6 kcal/mol
* CC(=O)ONCCN, barrier 44.9 ± 0.6 kcal/mol, ΔE -4.7 ± 0.6 kcal/mol
* CC1=NCCNO1.O, barrier 47.0 ± 0.6 kcal/mol, ΔE 9.5 ± 0.6 kcal/mol  (loss of water)
* C/C(O)=N/CCNO, barrier 58.7 ± 0.6 kcal/mol, ΔE 5.2 ± 0.6 kcal/mol
* C/C(O)=[NH+]\CCN[O-], barrier 63.4 ± 2.1 kcal/mol, ΔE 61.3 ± 2.1 kcal/mol  (ring opening)
* C[C@]1(O)NC[C@@H](N)O1, barrier 80.5 ± 0.6 kcal/mol, ΔE -38.5 ± 0.6 kcal/mol


Start: CCN(C(=O)[C@H](C)S)[C@H](C)N
* C=C.C[C@H](N)/N=C(/O)[C@H](C)S, barrier 66.1 ± 0.8 kcal/mol, ΔE 34.5 ± 0.8 kcal/mol  (loss of ethylene)
* CCN1[C@H](C)N[C@@]1(O)[C@H](C)S, barrier 67.6 ± 0.8 kcal/mol, ΔE 25.1 ± 0.8 kcal/mol
* C=CC(=O)N(CC)C(C)N.S, barrier 70.8 ± 2.2 kcal/mol, ΔE 21.6 ± 0.8 kcal/mol  (loss of hydrogen sulfide)
* C=C.C[C@H](N)NC(=O)[C@H](C)S, barrier 91.9 ± 0.8 kcal/mol, ΔE 19.3 ± 0.8 kcal/mol  (loss of ethylene)


Start: NCPC#CO
* C=N.OC=C=P, barrier 40.5 ± 0.5 kcal/mol, ΔE 15.4 ± 0.4 kcal/mol
* [NH3+]CP=C=[C-]O, barrier 41.6 ± 0.4 kcal/mol, ΔE 31.8 ± 0.4 kcal/mol  ([1,3] hydrogen shift)
* NCC(O)=C=P, barrier 51.7 ± 0.4 kcal/mol, ΔE -11.9 ± 0.4 kcal/mol  ([1,3] shift of a group)
* NCPC=C=O, barrier 58.2 ± 0.4 kcal/mol, ΔE -30.9 ± 0.4 kcal/mol